Calculated reactions (gas phase, electronic energies; relative to separate molecules; ±0.9 kcal/mol)

C/N=C1/[CH2:1]C=[N:2]1.N1C2C(=[C:4]=[CH2:3])N12>>C/N=C1/[CH:1]=C[N:2]1/[C:4](=C1/C2NN12)[CH3:3]
broken C1–H5; formed N2–C4, H5–C3
ΔE -29 kcal/mol   Ea = 37 kcal/mol